Computed barriers for different R in [R]CC=[NH2+] (gas phase, no zero-point energy; closed-shell steps only; lowest routes found)

R = 4-methylphenyl: Cc1ccc(CC=[NH2+])cc1 → C=[NH+]Cc1ccc(C)cc1

R,barrier / eV,reaction energy / eV
4-cyanophenyl,3.89 ± 0.03,+0.50 ± 0.03
methylthio,3.77 ± 0.02,+0.56 ± 0.02
4-chlorophenyl,3.83 ± 0.03,+0.50 ± 0.03
4-methoxyphenyl,3.99 ± 0.09,+0.49 ± 0.03
4-methylphenyl,3.78 ± 0.03,+0.51 ± 0.03